Calculated relative energies of isomers, eV (gas phase, electronic energies; best shapes found; ±0.02 eV)

CC(=N)CCNN=C=O  0.00
CC12CCN1N=C(O)N2  0.02
CC1(N)CCN1N=C=O  0.17
CC(=N)CC/N=N/C=O  0.43
C=C(N)CC/N=N/C=O  0.53

CSC1CNCC1=N  0.00
CSCCNCC#N  0.10
CSC1CNC=C1N  0.12
CS[C@@H]1CN2C[C@]12N  1.33
CS[C@@H]1[C@@H]2NC[C@]12N  1.69
CSC1=C([NH-])C[NH2+]C1  1.75
C[SH+][CH-]CNCC#N  2.45

COCP(=O)(O)O  0.00
COP1(O)(O)CO1  1.25
COCP(=O)([O-])[OH2+]  1.30
OP1(O)(O)COC1  1.66
COC=P(O)(O)O  2.03

CC(N)([O-])CCc1ccccc1  0.00
CC(N)(O)C[CH-]c1ccccc1  0.24
CC(N)(O)[CH-]Cc1ccccc1  1.24
[CH2-]C(N)(O)CCc1ccccc1  1.29
[CH2-]C(C)(N)OCc1ccccc1  1.98

N#C/N=C\C(O)CO  0.00
CC(C=O)N(O)C#N  1.31
C=CC(O)N=C=NO  2.10
N#CN(O)[C@@H]1C[C@H]1O  2.14
N=C1ON1[C@@H]1C[C@H]1O  2.55

C=C1C(C(C)C)=CN[SiH2]C1C  0.00
C=C(C(C=N)=C(C)C)C(C)[SiH3]  1.62
CC(C)=C(C=N)[C@@]1(C)[SiH2][C@@H]1C  2.10

NC(=O)CP(=O)(O)O  0.00
N/C(O)=C/P(=O)(O)O  0.53
N=C(O)CP(=O)(O)O  0.65
[NH2+]=C(O)CP(=O)([O-])O  0.99
NC(=O)C=P(O)(O)O  1.50

C=CCCC(C)(N)[O-]  0.00
[CH2-]/C=C/CC(C)(N)O  0.41
C=[C-]CCC(C)(N)O  0.90
CC1(N)CC[CH-]CO1  1.03
C=CC[CH-]C(C)(N)O  1.21

CC/C(=N/COC)C(N)S  0.00
CC[C@@]1(NCOC)S[C@H]1N  0.02
CC/C(=N/COC)C([NH3+])[S-]  0.69

C[C@@H]1[C@@H](S)C(C)(C)NP1C  0.00
CP1CCC(S)C(C)(C)N1  0.08
C=CC(S)C(C)(C)NPC  1.18